Dissociation, calculated barrier and reaction energy (gas phase, electronic energies; products in contact; closed-shell steps only; machine-learned potential)

barrier, reaction energy in kcal/mol
C[C@]1(F)C[C@]1(N)ON=C=O | CC1(F)CC1=[NH2+].O=C=N[O-] | 57.3 ± 0.7 | 54.6 ± 0.7
C/C(N)=C(\C)C(Cl)SNO | CC(=[NH2+])/C(C)=C/SNO.[Cl-] | 6.8 ± 0.7 | 0.9 ± 0.7
CS[C@H]([C@H](C)F)N(C)C | CC(F)C=[N+](C)C.C[S-] | 50.7 ± 0.7 | 43.7 ± 0.7
C/C(=C/CO)N(C)C | C=CC(C)=[N+](C)C.[OH-] | 50.7 ± 0.6 | 43.2 ± 0.6
CNC(S)C=O | C/[NH+]=C/C=O.[SH-] | 44.7 ± 2.0 | 35.9 ± 0.4
C/C=N/C(N)(Cl)NC | C/C=N/C(N)=[NH+]/C.[Cl-] | 5.7 ± 0.6 | -3.6 ± 0.6